Calculated reaction path (gas phase, no zero-point energy; from a machine-learned potential, ±0.02 eV)

[C-]#[N+]CN → N#CCN ([1,2] shift of a group)

Reactant (Å):
C 1.192 -1.937 -0.734
N 0.782 -0.985 -0.191
C 0.239 0.196 0.439
N -0.872 0.782 -0.251
H 1.046 0.919 0.511
H -0.061 -0.086 1.444
H -1.639 0.129 -0.324
H -0.611 1.059 -1.186

Transition state (Å), 1.40 eV above it:
C 0.910 -1.453 -0.403
N 0.172 -1.798 0.458
C 0.294 0.283 0.341
N -0.635 0.826 -0.477
H 1.304 0.631 0.207
H -0.006 0.161 1.368
H -1.582 0.516 -0.341
H -0.381 0.910 -1.445

Product (Å), at -0.84 eV:
C 0.389 -1.210 0.204
N 0.391 -2.356 0.053
C 0.345 0.259 0.345
N -0.592 0.928 -0.542
H 1.346 0.645 0.165
H 0.092 0.494 1.376
H -1.530 0.586 -0.386
H -0.365 0.732 -1.507

Bond lengths, start to saddle to product (Å; atoms in order): N2-C3 1.44, 2.09, 2.63; C1-C3 2.61, 1.99, 1.48


CC(=O)C(C)Cl.[F-] → C/C([O-])=C(/C)Cl.F (hydrogen transfer between molecules)

Reactant (Å):
C 1.746 -0.433 -0.800
C 0.630 -0.270 0.197
Cl 0.740 -1.587 1.447
C -0.756 -0.382 -0.422
C -1.863 0.146 0.434
O -0.913 -0.794 -1.556
H 1.671 -1.377 -1.336
H 1.683 0.382 -1.520
H 2.708 -0.376 -0.292
H 0.645 0.704 0.728
H -2.806 0.113 -0.107
H -1.548 1.164 0.716
H -1.930 -0.435 1.354
F 0.025 2.298 1.011

Transition state (Å), 0.11 eV above it:
C 1.676 -0.522 -0.823
C 0.578 -0.107 0.120
Cl 0.720 -1.039 1.673
C -0.781 -0.199 -0.426
C -1.939 -0.109 0.545
O -0.996 -0.232 -1.634
H 1.626 -1.581 -1.091
H 1.585 0.064 -1.736
H 2.648 -0.317 -0.374
H 0.711 1.158 0.469
H -2.834 0.166 -0.007
H -1.722 0.624 1.321
H -2.090 -1.073 1.032
F 0.851 2.319 0.786

Product (Å), at 0.03 eV:
C 1.665 -0.582 -0.798
C 0.534 -0.193 0.107
Cl 0.702 -0.945 1.734
C -0.785 -0.159 -0.417
C -1.959 -0.171 0.548
O -1.021 -0.041 -1.638
H 1.731 -1.668 -0.947
H 1.486 -0.121 -1.768
H 2.624 -0.236 -0.411
H 0.779 1.449 0.446
H -2.835 0.194 0.016
H -1.767 0.436 1.430
H -2.146 -1.191 0.889
F 1.025 2.383 0.664

Bond lengths, start to saddle to product (Å; atoms in order): C2-H10 1.11, 1.32, 1.69; H10-F14 1.73, 1.21, 0.99


FCCCCl.[C-]#N → N#CCCCF.[Cl-] (substitution at carbon)

Reactant (Å):
C -0.240 -0.635 -0.615
C 0.384 0.654 -1.096
Cl -0.816 1.678 -1.989
C -1.225 -0.395 0.501
F -1.922 -1.581 0.769
H -0.731 -1.155 -1.439
H 0.575 -1.249 -0.229
H 0.767 1.232 -0.260
H 1.185 0.469 -1.803
H -0.694 -0.098 1.403
H -1.968 0.353 0.225
C 1.969 0.363 1.747
N 2.801 0.242 2.568

Transition state (Å), 0.58 eV above it:
C -0.248 -0.633 -0.445
C 0.499 0.644 -0.746
Cl -0.876 1.510 -2.253
C -1.167 -0.415 0.726
F -1.914 -1.571 0.976
H -0.832 -0.916 -1.317
H 0.459 -1.425 -0.212
H 0.366 1.522 -0.148
H 1.321 0.638 -1.433
H -0.594 -0.191 1.625
H -1.872 0.389 0.514
C 2.072 0.237 0.826
N 2.874 0.089 1.668

Product (Å), at -1.64 eV:
C -0.041 -0.752 -0.388
C 0.938 0.420 -0.484
Cl -1.663 2.061 -1.707
C -1.081 -0.497 0.675
F -1.855 -1.651 0.851
H -0.544 -0.833 -1.350
H 0.487 -1.682 -0.172
H 0.362 1.339 -0.647
H 1.589 0.296 -1.347
H -0.622 -0.277 1.641
H -1.732 0.318 0.364
C 1.786 0.535 0.702
N 2.459 0.601 1.642

Bond lengths, start to saddle to product (Å; atoms in order): C2-Cl3 1.81, 2.22, 3.31; C2-C12 3.27, 2.26, 1.46